Isomers by computed energy, kcal/mol (gas phase, no zero-point energy; best shapes found; ±0.6 kcal/mol)

isomer,energy
C=C(Cl)CN(O)C#N,0.0
C=C(Cl)CN=C=NO,9.0
C=C(Cl)CN1OC1=N,11.3

isomer,energy
O=C(S)C1CCCCC1,0.0
OC(=S)C1CCCCC1,1.5
O[C@]1(S)[C@H]2CC[C@@H]1CC2,9.7
C=CCCC/C=C(\O)S,39.0

isomer,energy
C/C(O)=N/C#N,0.0
CC(=O)N=C=N,3.8
Cc1nnco1,9.2
Cc1ncno1,15.2
CC(=O)N1C=N1,62.0

isomer,energy
N=C=CC(=O)C(N)=S,0.0
NC(=S)c1ccno1,5.2
N=C(S)c1ccno1,18.1
N=C1SC12CC=NO2,45.4